Calculated reactions, lowest barriers found (gas phase, no zero-point energy; reactants and products apart; closed-shell steps only)

# C/C=C/C(SC)C(C)=N
- C=S.CC/C=C/C(C)=N: activation energy 43 ± 1 kcal/mol, reaction energy 24 ± 1 kcal/mol
- C=S.CC/C=C\C(C)=N: activation energy 47 ± 1 kcal/mol, reaction energy 27 ± 1 kcal/mol
- C/C=C/C(SC)=C(\C)N: activation energy 61 ± 1 kcal/mol, reaction energy -5 ± 1 kcal/mol
- C=C1N[C@@H](C)C[C@@H]1SC: activation energy 71 ± 2 kcal/mol, reaction energy -10 ± 1 kcal/mol
- CS[C@@H]1C[C@@H](C)N=C1C: activation energy 85 ± 1 kcal/mol, reaction energy -17 ± 1 kcal/mol
- CS[C@@H]1C[C@H](C)N=C1C: activation energy 86 ± 1 kcal/mol, reaction energy -17 ± 1 kcal/mol

# FC1=C(F)C1
- C=C=C(F)F: activation energy 65 ± 1 kcal/mol, reaction energy -30 ± 1 kcal/mol
- FC1=CC1F: activation energy 83 ± 1 kcal/mol, reaction energy -15 ± 1 kcal/mol

# COC1CP1F
- CO/C=C/PF: activation energy 52 ± 1 kcal/mol, reaction energy -4 ± 1 kcal/mol
- COC/C=P/F: activation energy 61 ± 1 kcal/mol, reaction energy 0 ± 1 kcal/mol
- COC/C=P\F: activation energy 61 ± 1 kcal/mol, reaction energy 0 ± 1 kcal/mol
- CO/C(C)=P\F: activation energy 70 ± 1 kcal/mol, reaction energy -5 ± 1 kcal/mol
- COC1C=P1.F: activation energy 73 ± 1 kcal/mol, reaction energy 46 ± 1 kcal/mol
- C=[O+][CH-]P(C)F: activation energy 74 ± 1 kcal/mol, reaction energy 39 ± 1 kcal/mol
- COP1CC1F: activation energy 79 ± 1 kcal/mol, reaction energy 11 ± 1 kcal/mol

# CC1C=C1C=O.CCn1nc(C)[nH]os1
- CCn1nc(C[C@@H]2/C(=C\O)[C@H]2C)[nH]os1: activation energy 57 ± 1 kcal/mol, reaction energy -33 ± 1 kcal/mol
- Cc1nn([C@@H](C)[C@@H]2/C(=C\O)[C@H]2C)so[nH]1: activation energy 59 ± 1 kcal/mol, reaction energy -32 ± 1 kcal/mol

# C=C=C(CC(O)O)NC
- C=CC(=C)NC.O=CO: activation energy 24 ± 1 kcal/mol, reaction energy -11 ± 1 kcal/mol
- C=C=C(CC=O)NC.O: activation energy 47 ± 1 kcal/mol, reaction energy 14 ± 1 kcal/mol
- C=C/C(CC(O)O)=N/C: activation energy 53 ± 1 kcal/mol, reaction energy -13 ± 1 kcal/mol
- C=N.CC#CCC(O)O: activation energy 53 ± 1 kcal/mol, reaction energy 19 ± 1 kcal/mol

# FC(F)=CCl.N/C=N\C=O
- NC(/N=C\O)C(Cl)=C(F)F: activation energy 37 ± 1 kcal/mol, reaction energy -6 ± 1 kcal/mol
- N=CN(C=O)C(F)(F)CCl: activation energy 44 ± 1 kcal/mol, reaction energy -29 ± 1 kcal/mol
- NC(N=C=O)C(F)(F)CCl: activation energy 45 ± 1 kcal/mol, reaction energy -38 ± 1 kcal/mol